Calculated reactions (gas phase, electronic energies; from a machine-learned potential, ±0.5 kcal/mol)

C#CC/C=[NH+]/CN

| product | barrier (kcal/mol) |
|---|---|
| C#CC/C=N/C[NH3+] | 31.0 |
| C#C/C=C/[NH2+]CN | 82.7 |
| C#CC.C#N.C=[NH2+] | 101.7 |